Isomers, calculated energies in kcal/mol (gas phase, electronic energies; best shapes found; ±0.6 kcal/mol)

| isomer | energy |
|---|---|
| C[C@H]1COC(=O)[C@@H]1CBr | 0 |
| C[C@H]1COC(=O)[C@H]1CBr | 2 |
| CC1COC(O)=C1CBr | 21 |
| CC(=O)/C(=C\CO)CBr | 27 |
| CC(CO)C(=C=O)CBr | 32 |

| isomer | energy |
|---|---|
| CC1=CC=CC1c1ccco1 | 0 |
| CC#CC/C=C/c1ccco1 | 28 |
| C=C=C1CC1Cc1ccco1 | 49 |